[R]c1ccco1 with phosphine (addition): computed barriers against R (gas phase, electronic energies; relative to separate molecules; closed-shell steps only; lowest routes found; from a machine-learned potential)

R = chloromethyl: ClCc1ccco1.P → PC1(CCl)CC=CO1

| R | barrier (eV) | reaction energy (eV) |
|---|---|---|
| phenyl | 2.20 ± 0.09 | -0.06 ± 0.04 |
| methoxycarbonyl | 2.30 ± 0.03 | -0.09 ± 0.03 |
| H | 2.35 ± 0.02 | -0.22 ± 0.02 |
| dimethylamino | 1.84 ± 0.03 | -0.15 ± 0.03 |
| acetamido | 2.29 ± 0.03 | -0.22 ± 0.03 |
| cyclopropyl | 2.31 ± 0.03 | -0.17 ± 0.03 |
| fluoromethyl | 2.43 ± 0.03 | -0.26 ± 0.03 |
| bromo | 2.38 ± 0.02 | -0.49 ± 0.02 |
| silyl | 2.25 ± 0.02 | -0.04 ± 0.02 |
| fluoro | 2.39 ± 0.02 | -0.60 ± 0.02 |
| tert-butyl | 2.29 ± 0.03 | -0.15 ± 0.03 |
| difluoromethyl | 2.35 ± 0.03 | -0.34 ± 0.03 |
| cyclobutyl | 2.29 ± 0.03 | -0.22 ± 0.03 |
| chloromethyl | 2.24 ± 0.03 | -0.26 ± 0.03 |